[1,4] shift of a group: 4 computed examples (gas phase, no zero-point energy; closed-shell steps only)

barrier, reaction energy in eV
C#COC1CS1>>[C-]1=CSCC=[O+]1  1.13 ± 0.02  +0.87 ± 0.02
N=C(O)B1BC1>>C=[B-]1BNC1=[OH+]  0.93 ± 0.02  -0.85 ± 0.02
CSOC(C)=O>>C/[O+]=C(/C)O[S-]  3.22 ± 0.02  +2.01 ± 0.02
COC1=C(S)CC1>>C[SH+]C1=C([O-])CC1  2.37 ± 0.09  +0.96 ± 0.02